Isomers by computed energy, kJ/mol (gas phase, no zero-point energy; best shapes found; ±2 kJ/mol)

isomer,energy
C/C=N/N1CCOC1(C)Cl,0
C=C(Cl)N1CCOC(C)N1,72
C=C(Cl)N(CCO)/N=C/C,97
C=CNN(CCO)C(=C)Cl,125

---

isomer,energy
CC(=O)C(F)C=O,0
C=C(O)C(F)C=O,41
O=C1C[C@@H](O)[C@H]1F,52
C=C(O)/C(F)=C\O,55
C=C1O[C@@H](O)[C@H]1F,85

---

isomer,energy
C[Si](C)(C)OC1CCC(=O)O1,0
C[Si](C)(C)O/C=C\CC(=O)O,57
C[Si](C)(C)OC1CC=C(O)O1,108
C[Si](C)(C)O[C@@H]1C=C[C@@H](O)O1,123

---

isomer,energy
N[C@@]12CCC[C@]1(Br)SC2,0
N=C1CCCC(Br)SC1,16
C=C(N)CCCC(=S)Br,72

---

isomer,energy
NC1=C(Br)CS1,0
NSC1=C(Br)C1,178
C=C(Br)[C]SN,184
N=[S+][C-]1CC1Br,203

---

isomer,energy
CC1C(=O)OC(C)(C)C1=O,0
CC1=C(O)OC(C)(C)C1=O,32
CC1=C(O)CC(C)(O)C1=O,40
CC(=C=O)C(=O)C(C)(C)O,98
CC(C)(O)C1=C(C=O)CO1,219
CC(C)(O)/C(O)=C1/CC1=O,268